Computed barriers and reaction energies (gas phase, electronic energies; relative to the pair in contact; products in contact; ±0.9 kcal/mol)

C#Cc1ccc([C:1](F)(F)[F:2])cc1.[OH3+:3] → C#Cc1ccc([C+:1](F)F)cc1.[FH:2].[OH2:3] (loss of hydrogen fluoride): broken C1–F2, O3–H4; formed F2–H4; barrier 6 kcal/mol; energy change -4 kcal/mol